Easiest reactions found, calculated (gas phase, electronic energies; relative to separate molecules; products apart, ions in contact; closed-shell steps only)

C=C1O[C@]2(C)C=N[C@H]1CS2
* C=C1C=NC=C(C)O1.C=S, reaction energy 37.1 ± 0.7 kcal/mol   barrier 42.6 ± 0.7 kcal/mol  (retro-[4+2] cycloaddition)
* C=C=O.CC1=CN=CCS1, reaction energy 22.5 ± 0.7 kcal/mol   barrier 51.4 ± 0.7 kcal/mol  (retro-[4+2] cycloaddition)
* C=C1OC(C)=CNC1C=S, reaction energy 20.6 ± 0.8 kcal/mol   barrier 66.4 ± 0.8 kcal/mol
* C=C1C=NC(C(C)=O)CS1, reaction energy -2.9 ± 0.7 kcal/mol   barrier 67.2 ± 2.1 kcal/mol
* C=C1C=NC(CS)C(=C)O1, reaction energy 16.2 ± 0.7 kcal/mol   barrier 68.4 ± 2.1 kcal/mol
* C=C1OC(C)=C=NC1CS, reaction energy 58.3 ± 0.7 kcal/mol   barrier 80.8 ± 0.8 kcal/mol
* CC1=CCSC(C)(C#N)O1, reaction energy -4.8 ± 0.7 kcal/mol   barrier 127.0 ± 2.1 kcal/mol


C[N+](O)(SCO)[BH-](O)CC=S
* C[NH+](SCO)[B-](O)(O)CC=S, reaction energy -75.4 ± 0.8 kcal/mol   barrier 46.8 ± 0.8 kcal/mol


NCC(=[NH2+])N[B-]12NN1C2(Cl)Br
* N=[B-](/N=C(/Cl)Br)NC(=[NH2+])CN, reaction energy -50.5 ± 0.8 kcal/mol   barrier 22.1 ± 0.9 kcal/mol
* NC/C([NH3+])=N\[B-]12NN1C2(Cl)Br, reaction energy 45.8 ± 0.8 kcal/mol   barrier 67.5 ± 0.8 kcal/mol  ([1,3] hydrogen shift)
* N[C]N[B-]12NN1C(Cl)(Br)C[NH2+]2, reaction energy -11.5 ± 0.8 kcal/mol   barrier 109.9 ± 0.8 kcal/mol


C/C(=C(\C)N(C)O)C(N)O
* C/C(C=O)=C(\C)N(C)O.N, reaction energy 5.3 ± 0.7 kcal/mol   barrier 38.8 ± 0.7 kcal/mol  (loss of ammonia)
* C/N=C(\C)[C@](C)(O)[C@@H](N)O, reaction energy -47.4 ± 0.7 kcal/mol   barrier 40.1 ± 0.7 kcal/mol  ([1,3] shift of a group)
* C[C@H]([C@@H](N)O)[C@]1(C)ON1C, reaction energy 0.5 ± 0.7 kcal/mol   barrier 68.7 ± 0.7 kcal/mol


N#CC1=C(F)C(S)=CCN=N1
* N#CC1=NN2CC2C(S)=C1F, reaction energy 13.1 ± 0.8 kcal/mol   barrier 15.2 ± 0.8 kcal/mol  (ring closure (ring of 3))
* N#CC1N=NC=CC(S)=C1F, reaction energy 1.4 ± 0.8 kcal/mol   barrier 26.0 ± 0.8 kcal/mol  ([1,5] hydrogen shift)
* N#CC1=NN=CC=C(S)C1F, reaction energy -4.8 ± 0.8 kcal/mol   barrier 39.6 ± 0.8 kcal/mol  ([1,5] hydrogen shift)
* N#CC1=NN2C[C@H]3[C@]1(F)[C@]32S, reaction energy 31.1 ± 0.8 kcal/mol   barrier 63.4 ± 0.8 kcal/mol
* FC1=C(S)C2CN=NC1=C=N2, reaction energy 73.6 ± 0.8 kcal/mol   barrier 91.5 ± 2.1 kcal/mol  (ring closure (ring of 6))


O=C1NC1S.O=c1[nH]c(F)ns1
* O[C@]1(Oc2nc(F)ns2)N[C@@H]1S, reaction energy -9.2 ± 0.8 kcal/mol   barrier 12.8 ± 0.9 kcal/mol  (addition)
* O=c1nc(F)n([C@]2(O)N[C@@H]2S)s1, reaction energy -6.0 ± 0.8 kcal/mol   barrier 39.3 ± 1.0 kcal/mol  (addition)


CSB1CCN(CCl)CO1
* CSB1CCN(C)C(Cl)O1, reaction energy -2.6 ± 0.7 kcal/mol   barrier 50.0 ± 0.7 kcal/mol
* CS[BH-]1CC[N+](CCl)=CO1, reaction energy 25.1 ± 0.7 kcal/mol   barrier 54.9 ± 0.7 kcal/mol  (hydrogen shift)
* C=CN(CCl)COBSC, reaction energy 26.0 ± 0.7 kcal/mol   barrier 59.8 ± 0.7 kcal/mol
* CS[B-]1=CC[NH+](CCl)CO1, reaction energy 57.3 ± 0.7 kcal/mol   barrier 68.4 ± 0.7 kcal/mol  (hydrogen shift)
* C=S.ClCN1CCBOC1, reaction energy 53.3 ± 0.7 kcal/mol   barrier 69.5 ± 0.7 kcal/mol
* C=NCCB(OCCl)SC, reaction energy 19.9 ± 0.7 kcal/mol   barrier 78.6 ± 0.7 kcal/mol
* C=NCOB(CCCl)SC, reaction energy 15.3 ± 0.7 kcal/mol   barrier 78.7 ± 0.7 kcal/mol
* COB(CC/N=C/Cl)SC, reaction energy 15.9 ± 0.7 kcal/mol   barrier 96.8 ± 2.1 kcal/mol


OC(S)/C=N/C#CF
* O[C@H]1S[C@@H]1NC#CF, reaction energy 4.7 ± 0.6 kcal/mol   barrier 31.7 ± 0.6 kcal/mol
* FC#C/N=C/C=S.O, reaction energy 11.6 ± 0.6 kcal/mol   barrier 37.3 ± 0.6 kcal/mol  (loss of water)
* O=C/C=N/C#CF.S, reaction energy 13.9 ± 0.6 kcal/mol   barrier 53.3 ± 0.6 kcal/mol  (loss of hydrogen sulfide)


C=N/N=C1/SC(=O)C1(C)CN
* C=NN=C=S.CC(=C=O)CN, reaction energy 36.8 ± 0.8 kcal/mol   barrier 52.0 ± 0.8 kcal/mol  (retro-[2+2] cycloaddition)


COCOC(=O)OC.[CH2-][S+](C)C
* CC[S+](C)C.COCOC(=O)[O-], reaction energy -36.6 ± 0.8 kcal/mol   barrier 61.8 ± 0.9 kcal/mol  (substitution at carbon)
* COC(C)=O.COCOCSC, reaction energy -44.9 ± 0.8 kcal/mol   barrier 62.8 ± 0.8 kcal/mol


C/C=C1\CC1(C)OCC
* C=C/C(C)=C(/C)OCC, reaction energy -20.8 ± 0.4 kcal/mol   barrier 51.6 ± 0.4 kcal/mol
* C=C1C/C1=C\C.CCO, reaction energy 25.9 ± 0.4 kcal/mol   barrier 74.3 ± 0.4 kcal/mol  (loss of ethanol)
* C=CC1=C(C)C1.CCO, reaction energy 25.8 ± 0.4 kcal/mol   barrier 80.8 ± 0.4 kcal/mol  (loss of ethanol)


CB1OCC(C)C1=O
* CBOCC(C)=C=O, reaction energy 24.2 ± 0.6 kcal/mol   barrier 59.8 ± 0.6 kcal/mol
* C[BH-]1[O+]=CC(C)C1=O, reaction energy 36.4 ± 0.6 kcal/mol   barrier 63.6 ± 0.6 kcal/mol  (hydrogen shift)
* C=CCOB(C)C=O, reaction energy 26.0 ± 0.6 kcal/mol   barrier 67.6 ± 0.6 kcal/mol
* C/C=C/OB(C)C=O, reaction energy 23.6 ± 0.6 kcal/mol   barrier 71.9 ± 0.6 kcal/mol
* CB1OCC(C)=C1O, reaction energy -2.1 ± 0.6 kcal/mol   barrier 72.4 ± 0.6 kcal/mol  ([1,3] hydrogen shift)
* C=C(C)C(=O)B(C)O, reaction energy 3.2 ± 0.6 kcal/mol   barrier 83.4 ± 0.6 kcal/mol